Isomers by computed energy, kcal/mol (gas phase, no zero-point energy; best shapes found; machine-learned potential, ±0.6 kcal/mol)

isomer,energy
C=C(C#CCBr)C=O,0.0
O=CC1=C(/C=C\Br)C1,17.9
O/C=C1/CC1=C=CBr,34.4
C#CC1=C(C(O)Br)C1,39.2
OCC1=C(C#CBr)C1,48.9

---

isomer,energy
CC1CBCC1,0.0
B/C=C\C(C)C,20.9
C[C@H]1BC[C@@H]1C,23.9
BCC(C)C=C,26.3
BC[C@H]1C[C@@H]1C,32.5

---

isomer,energy
C=C=C(C=C)C/C(C)=N/C,0.0
C#C/C(=C\C)C/C(C)=N/C,0.2
C[C@H]1C2=C=C[C@](C)(C2)N1C,51.9

---

isomer,energy
NN(CCBr)C(=O)SC=O,0.0
NN1C(=S)O[C@H](O)[C@@H]1CBr,0.7
NN(C(=O)S)C(C=O)CBr,4.7
NN(C(=O)S)/C(=C\O)CBr,6.9
NN(C(O)=S)C(C=O)CBr,7.0
N[NH+](C(=O)[S-])C(C=O)CBr,20.7

---

isomer,energy
NN1C=CC([SiH2]Br)C1,0.0
NN1C[C@H]2[SiH2][C@H]2[C@H]1Br,41.4
N[NH+]1CC2[SiH2]C2[C-]1Br,95.3
[NH3+]N1C[C@H]2[SiH2][C@H]2[C-]1Br,108.2

---

isomer,energy
C=C=CC(=C=O)CCl,0.0
C=C/C=C1/C(=O)C1Cl,15.9
C=C(Cl)/C=C1C=C\1O,24.4
C=C=C[C@H]1C(=O)[C@@H]1Cl,25.1
C=C=CC1=C(O)C1Cl,32.6